Computed reactions, easiest found (gas phase, electronic energies; relative to separate molecules; from a machine-learned potential, ±4 kJ/mol)

product, barrier, reaction energy (kJ/mol)

Reactions of CCc1c[nH]cn1.SC1=COPC1
CC[C@@]1([C@@H]2OPCC2=S)CNC=N1	108	-27
CCC1=NCNC1SC1=COPC1	137	9
CC[C@@H]1N=CN[C@H]1SC1=COPC1	200	-12
CCC1=NC(C2=C(S)CPO2)NC1	209	-3
CC[C@@]1([C@]2(S)COPC2)C=NC=N1	226	-6
CCC1=NCN[C@@H]1[C@@H]1POC=C1S	266	8
C[C@@H](c1c[nH]cn1)[C@@]1(S)COPC1	366	-79